Computed reactions and their energies (gas phase, electronic energies; products apart; from a machine-learned potential, ±0.6 kcal/mol)

reactant: C(#[CH:1])[NH:2][C:3]1([OH:4])CO[SiH2]C1
product: C(=[CH2:1])=[NH:2].C1O[SiH2]C[C:3]1=[O:4]
bonds: broken N2–C3, O4–H5; formed C1–H5
reaction energy: -2 kcal/mol

reactant: O[C:3]1([NH:2]C#[CH:1])CO[SiH2][CH2:4]1
product: C(=[CH2:1])=[NH:2].O[C:3]1=[CH:4][SiH2]OC1
bonds: broken N2–C3, C4–H5; formed C1–H5
reaction energy: 3 kcal/mol

reactant: C#C[NH:1][C:2]1([OH:3])CO[SiH2]C1
product: C#C[NH2:1].C1O[SiH2]C[C:2]1=[O:3]
bonds: broken N1–C2, O3–H4; formed N1–H4
reaction energy: 12 kcal/mol

reactant: C#C[NH:1][C:2]1([OH:3])CO[SiH2]C1
product: C#C/[N:1]=[C:2]1/CO[SiH2]C1.[OH2:3]
bonds: broken N1–H4, C2–O3; formed O3–H4
reaction energy: 11 kcal/mol

reactant: O[C:3]1([NH:2]C#[CH:1])C[SiH2]O[CH2:4]1
product: C(=[CH2:1])=[NH:2].O[C:3]1=[CH:4]O[SiH2]C1
bonds: broken N2–C3, C4–H5; formed C1–H5
reaction energy: 10 kcal/mol

reactant: OC1([NH:2]C#[CH:1])CO[SiH2]C1
product: OC1([N:2]=C=[CH2:1])CO[SiH2]C1
bonds: broken N2–H3; formed C1–H3
reaction energy: -13 kcal/mol